Easiest reactions found, calculated (electronic energies, gas phase; products apart; closed-shell steps only)

Start: C=CC(F)S/C=C/COC

| product | barrier (kcal/mol) | reaction energy (kcal/mol) | kind |
|---|---|---|---|
| COCC(C=S)C/C=C/F | 28 ± 1 | -3 ± 1 | [3,3] sigmatropic shift |
| C=CCSC(F)C=C.C=O | 50 ± 1 | 10 ± 1 | loss of formaldehyde |
| C=CC(F)=S.C=CCOC | 70 ± 2 | 13 ± 1 |  |

Start: C#CC(C)(C=C)CCC

| product | barrier (kcal/mol) | reaction energy (kcal/mol) | kind |
|---|---|---|---|
| C#C/C(C)=C\C.C=CC | 56 ± 1 | 18 ± 1 | loss of propene |
| C#C/C(C)=C/C.C=CC | 58 ± 1 | 20 ± 1 | loss of propene |
| C#C.C=C=C(C)CCC | 68 ± 1 | 36 ± 1 | loss of acetylene |